Computed reactions and their energies (gas phase, no zero-point energy; relative to the pair in contact; products in contact; ±3 kJ/mol)

Reactant: C=[N+]([O-])[O-].CC(C)C1CO1
Product: C=[N+]([O-])OC(C[O-])C(C)C
Reaction energy: +31 kJ/mol

Reactant: C=[N+]([O-])[O-].CC(C)C1CO1
Product: CC(C)=CC[O-].C[N+](=O)[O-]
Reaction energy: +47 kJ/mol

Reactant: C=[N+]([O-])[O-].CC(C)C1CO1
Product: CC(C)/C=C/[O-].C[N+](=O)[O-]
Reaction energy: -68 kJ/mol

Reactant: C#CC/C=C(\[O-])OC(C)=O.CO
Product: [CH-]=C(CCC(=O)OC(C)=O)OC
Reaction energy: +57 kJ/mol